Calculated relative energies of isomers, kJ/mol (gas phase, electronic energies; best shapes found; machine-learned potential)

| isomer | energy |
|---|---|
| C/C(O)=N/[SiH2]/C=C(\C)S | 0 |
| CC(=S)[C@@H]1[SiH2]N1[C@@H](C)O | 146 ± 3 |
| C=C(S)[C@@H]1[SiH2]N1[C@@H](C)O | 177 ± 3 |

---

| isomer | energy |
|---|---|
| C[C@@H]1COC(=O)[C@@H]1C(O)=S | 0 |
| CC1COC(O)=C1C(O)=S | 11 ± 3 |
| CC(CO)C(=C=O)C(O)=S | 92 ± 3 |
| CC(CO)C(=C=O)C(=O)S | 96 ± 3 |
| C[C@@H]1CO[C@@](O)(S)C1=C=O | 135 ± 3 |
| CC1(CO)C(=O)/C1=C(\O)S | 275 ± 3 |

---

| isomer | energy |
|---|---|
| C[C@@H](P)N(C)[C@@H](O)C=N | 0 |
| C[C@@H](P)N(C)[C@H]1O[C@H]1N | 49 ± 3 |
| CC(P)[NH+](C)C(O)[C-]=N | 273 ± 3 |

---

| isomer | energy |
|---|---|
| CNSN(C)C=N | 0 |
| CN1SNCC1N | 6 ± 2 |
| CNSNCC=N | 28 ± 2 |
| C=NC(N)CNS | 30 ± 2 |
| CNC(N)CN=S | 82 ± 9 |

---

| isomer | energy |
|---|---|
| CN[C@@]1(C)CCC(=N)[C@@]1(C)O | 0 |
| CN[C@@]1(C)CCC(=N)[C@@H]1OC | 79 ± 3 |
| CNC1(C)CCC(N)=C1OC | 81 ± 3 |
| C[NH2+]C1(C)CC=C(N)[C-]1OC | 287 ± 4 |

---

| isomer | energy |
|---|---|
| OCC1=CCC(O)C1 | 0 |
| C=C[C@@H]1CO[C@H](O)C1 | 6 ± 1 |
| OCC1C=COCC1 | 15 ± 1 |
| C[C@@H]1OC=C[C@@H]1CO | 18 ± 1 |
| C=CC(CO)CC=O | 39 ± 1 |
| C=COC/C=C/CO | 110 ± 1 |